Computed reactions and barriers (gas phase, no zero-point energy; products apart; from a machine-learned potential)

CC(C)[PH:1][C:2]1(C)CC[NH:3]1>>CC(C)/[P:1]=[C:2](\C)CC[NH2:3]
broken P1–H4, C2–N3; formed N3–H4
activation energy 44.8 ± 0.6 kcal/mol   ΔE = -9.1 ± 0.6 kcal/mol

CC(C)P[C:1]1(C)[CH2:2][CH2:3][NH:4]1>>CC(C)P[C:1](C)=[NH:4].[CH2:2]=[CH2:3]
broken C1–C2, C3–N4
activation energy 58.9 ± 2.1 kcal/mol   ΔE = 10.1 ± 0.6 kcal/mol

CC(C)P[C:1]1(C)[CH2:2][CH2:3][NH:4]1>>CC(C)P[C:1](C)=[CH2:2].[CH2:3]=[NH:4]
broken C1–N4, C2–C3
activation energy 64.0 ± 2.1 kcal/mol   ΔE = 13.6 ± 0.6 kcal/mol

CC(C)PC1(C)[CH2:1]C[NH:2]1>>CC(C)PC1(C)[CH-:1]C[NH2+:2]1
broken C1–H3; formed N2–H3
activation energy 82.8 ± 0.6 kcal/mol   ΔE = 65.6 ± 0.6 kcal/mol